Easiest reactions found, calculated (gas phase, no zero-point energy; reactants and products apart; closed-shell steps only; machine-learned potential)

CO/C(=C\N)OC(O)O
1. COC(=O)CN.O=CO; ΔE = -27.1 ± 0.6 kcal/mol, Ea = 20.3 ± 0.6 kcal/mol
2. CO/C(O)=C\N.O=CO; ΔE = +1.4 ± 0.6 kcal/mol, Ea = 36.8 ± 0.6 kcal/mol
3. CO/C(=C\N)OC=O.O; ΔE = +3.2 ± 0.6 kcal/mol, Ea = 44.4 ± 0.6 kcal/mol

---

C/C=C(/C)P(C)C
1. C.C=C/C(C)=P/C; ΔE = +21.4 ± 0.5 kcal/mol, Ea = 74.0 ± 0.5 kcal/mol
2. C=CC(C)P(C)C; ΔE = +1.9 ± 0.5 kcal/mol, Ea = 82.0 ± 0.5 kcal/mol

---

CCNN/C(N)=C\Cl
1. CC=N.N=C(N)CCl; ΔE = -16.8 ± 0.6 kcal/mol, Ea = 43.8 ± 0.7 kcal/mol
2. CCN/N=C(\N)CCl; ΔE = -14.8 ± 0.6 kcal/mol, Ea = 48.3 ± 0.6 kcal/mol
3. CCNNC(=N)CCl; ΔE = -8.8 ± 0.6 kcal/mol, Ea = 50.3 ± 0.6 kcal/mol
4. CCNN=C=CCl.N; ΔE = +29.8 ± 0.6 kcal/mol, Ea = 69.9 ± 0.6 kcal/mol

---

CC(=O)[C@@]1(C=O)C=C[C@@H]1C
1. C/C=C/C=C(\C=O)C(C)=O; ΔE = -16.4 ± 0.5 kcal/mol, Ea = 23.9 ± 0.4 kcal/mol
2. C/C=C\C=C(\C=O)C(C)=O; ΔE = -15.2 ± 0.5 kcal/mol, Ea = 32.8 ± 0.5 kcal/mol
3. CC1=C[C@@H]2[C@](C)(O)[C@]12C=O; ΔE = +21.1 ± 0.4 kcal/mol, Ea = 55.2 ± 0.4 kcal/mol
4. C=C=O.CC1CC=C1C=O; ΔE = +24.0 ± 0.4 kcal/mol, Ea = 70.3 ± 0.4 kcal/mol

---

O[C@@]12NC[C@@H](N=C1F)O2
1. O=C(O)C1(F)N=CCN1; ΔE = -22.6 ± 0.6 kcal/mol, Ea = 41.0 ± 0.6 kcal/mol
2. NCC1N=C(F)C(=O)O1; ΔE = -18.7 ± 0.7 kcal/mol, Ea = 41.3 ± 0.6 kcal/mol
3. O=C(O)NC/C=N\[C]F; ΔE = +18.1 ± 0.7 kcal/mol, Ea = 42.4 ± 0.6 kcal/mol
4. O=C1NCC(O)N=C1F; ΔE = -21.9 ± 0.6 kcal/mol, Ea = 49.6 ± 0.6 kcal/mol

---

C/C=N/C#CNNC
1. C/C=N/C=C=N.C=N; ΔE = -18.2 ± 0.6 kcal/mol, Ea = 31.5 ± 0.6 kcal/mol

---

C=C(CC)C(=S)Cl
1. CCC1=C(Cl)SC1; ΔE = +4.3 ± 0.5 kcal/mol, Ea = 32.7 ± 0.5 kcal/mol
2. CC[C@@]12C[C@]1(Cl)S2; ΔE = +29.4 ± 0.5 kcal/mol, Ea = 58.5 ± 0.5 kcal/mol
3. CC1(C(=S)Cl)CC1; ΔE = +5.9 ± 0.5 kcal/mol, Ea = 69.4 ± 2.1 kcal/mol

---

C1=CSCCC1.Cl/C(Br)=C1/CP1
1. Cl[C@@](Br)(C1=PC1)[C@H]1CCCCS1; ΔE = -22.3 ± 0.8 kcal/mol, Ea = 21.8 ± 0.8 kcal/mol
2. Cl[C@](Br)([C@@H]1C=CCCS1)[C@H]1CP1; ΔE = -31.9 ± 0.8 kcal/mol, Ea = 32.7 ± 0.9 kcal/mol
3. Cl[C@@](Br)(C1=CP1)[C@H]1CCCCS1; ΔE = -14.3 ± 0.8 kcal/mol, Ea = 42.7 ± 0.9 kcal/mol
4. Cl/C(Br)=C1/CP1C1CCCSC1; ΔE = -27.1 ± 0.8 kcal/mol, Ea = 42.8 ± 0.8 kcal/mol

---

C=CC(S)C(=C)C#N
1. C=C[C@@H]1S[C@@]1(C)C#N; ΔE = -4.7 ± 0.6 kcal/mol, Ea = 56.9 ± 2.1 kcal/mol
2. C=C=C=NC/C=C/S; ΔE = +43.8 ± 0.6 kcal/mol, Ea = 59.6 ± 0.6 kcal/mol
3. C=C=C=N.C=CC=S; ΔE = +58.4 ± 0.6 kcal/mol, Ea = 63.3 ± 0.6 kcal/mol
4. C=CC1SN[C]C1=C; ΔE = +38.9 ± 0.6 kcal/mol, Ea = 64.7 ± 0.6 kcal/mol
5. C=CC1SC(=N)C1=C; ΔE = +5.3 ± 0.6 kcal/mol, Ea = 67.5 ± 0.6 kcal/mol
6. N#C[C@@]12CC[C@@H]1[C@H]2S; ΔE = +8.9 ± 0.6 kcal/mol, Ea = 70.7 ± 2.1 kcal/mol
7. C=CC1SCC1=C=N; ΔE = +24.4 ± 0.6 kcal/mol, Ea = 82.3 ± 0.6 kcal/mol

---

CCC(N=O)/C(C)=N/C=C/[SiH3]
1. CC[C@@H](N=O)[C@]1(C)N=C[C@H]1[SiH3]; ΔE = +7.8 ± 0.8 kcal/mol, Ea = 44.6 ± 0.8 kcal/mol
2. CCC(=N/O)/C(C)=N/C=C/[SiH3]; ΔE = -17.2 ± 0.8 kcal/mol, Ea = 59.1 ± 0.8 kcal/mol

---

C#C[C@@](C)(Br)[C@H](C)O
1. C=C=C(C)Br.CC=O; ΔE = +15.0 ± 0.6 kcal/mol, Ea = 48.0 ± 0.6 kcal/mol
2. Br.C#C/C(C)=C(/C)O; ΔE = +9.9 ± 0.6 kcal/mol, Ea = 50.0 ± 2.1 kcal/mol
3. CC(=C=CBr)C(C)O; ΔE = +0.3 ± 0.6 kcal/mol, Ea = 51.7 ± 2.1 kcal/mol
4. Br.C#CC(=C)C(C)O; ΔE = +19.8 ± 0.6 kcal/mol, Ea = 52.9 ± 0.6 kcal/mol
5. C=C=C(C)Br.C=CO; ΔE = +24.3 ± 0.6 kcal/mol, Ea = 63.0 ± 0.6 kcal/mol
6. C#CC(C)(Br)C=C.O; ΔE = +17.3 ± 0.6 kcal/mol, Ea = 74.0 ± 0.6 kcal/mol
7. C[C@@H]1OC[C-]2[Br+][C@]21C; ΔE = +39.3 ± 0.6 kcal/mol, Ea = 76.0 ± 0.6 kcal/mol
8. C=C1O[C@@H](C)[C@]1(C)Br; ΔE = -9.6 ± 0.6 kcal/mol, Ea = 76.3 ± 0.6 kcal/mol
9. C#CC(C)Br.CC=O; ΔE = +16.9 ± 0.6 kcal/mol, Ea = 91.0 ± 0.6 kcal/mol
10. C.C#CC(C)(Br)C=O; ΔE = +15.2 ± 0.6 kcal/mol, Ea = 92.5 ± 0.6 kcal/mol

---

OC1(F)OCCSP1
1. F.O=C1OCCSP1; ΔE = +5.4 ± 0.6 kcal/mol, Ea = 36.2 ± 0.6 kcal/mol
2. O=C(F)PSCCO; ΔE = +2.4 ± 0.6 kcal/mol, Ea = 46.6 ± 0.6 kcal/mol
3. F.OC1=PSCCO1; ΔE = +16.4 ± 0.6 kcal/mol, Ea = 48.2 ± 0.6 kcal/mol
4. OCCS/P=C(/O)F; ΔE = +23.4 ± 0.6 kcal/mol, Ea = 58.8 ± 0.6 kcal/mol
5. OCCS/P=C(\O)F; ΔE = +13.2 ± 0.6 kcal/mol, Ea = 59.0 ± 0.6 kcal/mol
6. C=CSPC(O)(O)F; ΔE = +11.4 ± 0.6 kcal/mol, Ea = 73.7 ± 0.6 kcal/mol
7. O=C(O)PSCCF; ΔE = -3.5 ± 0.6 kcal/mol, Ea = 77.8 ± 0.6 kcal/mol